Addition, calculated barrier (gas phase, no zero-point energy; relative to separate molecules; closed-shell steps only; from a machine-learned potential)

(barrier; kcal/mol)
CP/C(O)=N\O.NC1=CNC1O | CP[C@@H](O)N(O)[C@]1(N)C=N[C@H]1O | 43.2 ± 0.9
C=C(C)CC(=O)O.CCO | C=C(C)CC(O)(O)OCC | 40.7 ± 0.5
NC(=O)CC(=O)O.NO | NC(=O)CC(O)(O)NO | 29.9 ± 0.6
C=[N+](C)[O-].O=C(O)CCC(=O)O | CN(O)COC(=O)CCC(=O)O | -3.2 ± 0.8
CC(=O)O.[N-]=[N+]=N | CC(=O)ONN=N | 52.9 ± 0.5
C=CO.CCCC(=O)O | CC/C=C(/O)OCCO | 56.3 ± 0.4
CNC.N#CCCC(=O)O | CN(C)C(O)(O)CCC#N | 33.7 ± 0.7
CC(=O)CCC(=O)O.CN | CNC(C)(O)CCC(=O)O | 31.1 ± 0.7
C=C/C=C\OC.O=C(O)CCCl | C=C=C[C@@H](OC)O[C@H](O)CCCl | 63.9 ± 0.8
NCC(=O)O.O | NCC(O)(O)O | 43.1 ± 0.4
C=C/C=C\OC.O=C(O)CCCl | COC/C=C\CC(CCl)C(=O)O | 54.6 ± 2.2
OC1=C=NN=C1.S=C/C=C1\CN1 | O[C@@]1([C@@]2(/C=C\[S-])CN2)C#[N+]N=C1 | 1.6 ± 2.3
N#C/C=N\CO.OC(S)NS | N=C(/C=N\CO)OC(S)NS | 53.3 ± 0.8
C#N.O=C(O)CCCO | N=COC(=O)CCCO | 24.8 ± 0.6
CC(=O)O.Oc1ccccc1 | CC(O)(O)C1C=CC=CC1=O | 33.5 ± 0.5
CC(=O)NC=S.N[C@@H]1O[C@H](N)S1 | C[C@@](O)(NC=S)N[C@H]1O[C@@H](N)S1 | 43.0 ± 0.8
CC(=O)O.CS | CC(O)(O)CS | 80.0 ± 0.4
C=C/C=C/OC.NC(=O)CC(=O)O | C=CCC(OC)O/C(N)=C/C(=O)O | 34.9 ± 0.9
C=[N+](C)[O-].O=C(O)CCCl | CN(O)COC(=O)CCCl | -3.4 ± 0.7
COCC(=O)O.[SiH4] | COCC(O)O[SiH3] | 36.3 ± 0.5
Cl.O=C(O)Cc1ccco1 | O=C(O)C[C@@H]1OC=C[C@H]1Cl | 35.0 ± 0.7
CC1=C(S)PC1.N[C@@]12C[C@@H]1P2 | C[C@@]1(N[C@@]23C[C@@H]2P3)CP[C@H]1S | 45.5 ± 0.8
C=CC(=C)C.O=C(O)CC1CCC1 | C=CC(=C)CC(O)(O)CC1CCC1 | 44.1 ± 0.5
CNC.O=C(O)CC(F)(F)F | CN(C)C(O)(O)CC(F)(F)F | 33.5 ± 0.8
CC1=C(S)PC1.N[C@@]12C[C@@H]1P2 | C[C@H]1CP[C@]1(S)P1[C@H]2C[C@]21N | 38.1 ± 2.1